Computed reactions, easiest found (electronic energies, gas phase; reactants and products apart; closed-shell steps only)

# CCC(CC)=NCO
  C=O.CCC(=N)CC   barrier 43.4 ± 0.6 kcal/mol   ΔE 15.3 ± 0.6 kcal/mol
  C=N/C(=C/C)CC.O   barrier 57.7 ± 0.6 kcal/mol   ΔE 15.6 ± 0.6 kcal/mol
  C.C=C(CC)/N=C/O   barrier 78.7 ± 0.6 kcal/mol   ΔE 7.4 ± 0.6 kcal/mol
  C.C=C(CC)/N=C\O   barrier 84.8 ± 0.6 kcal/mol   ΔE 8.5 ± 0.6 kcal/mol

# CC#C/C(Br)=N\O
  CC=C=C(Br)N=O   barrier 37.5 ± 0.6 kcal/mol   ΔE 14.0 ± 0.5 kcal/mol

# CCC(S)(CC)N=O
  CCC([S-])(CC)[NH+]=O   barrier 23.3 ± 0.6 kcal/mol   ΔE 11.3 ± 0.6 kcal/mol
  CCC1(CC)SN1O   barrier 39.4 ± 2.1 kcal/mol   ΔE 4.4 ± 0.6 kcal/mol
  C=C.CC/C(S)=N\O   barrier 48.3 ± 0.6 kcal/mol   ΔE 10.4 ± 0.6 kcal/mol

# C[C@@H]1[Si@@H](C)[C@]1(Cl)C[SiH3]
  C=C[Si@@H](C)[C@H](Cl)C[SiH3]   barrier 54.6 ± 2.1 kcal/mol   ΔE -15.5 ± 0.6 kcal/mol

# O=C1CSC1CCO
  C=C=O.OCCC=S   barrier 53.6 ± 0.6 kcal/mol   ΔE 29.9 ± 0.6 kcal/mol
  C=S.O=C=CCCO   barrier 56.0 ± 0.6 kcal/mol   ΔE 37.1 ± 0.6 kcal/mol
  CSC1CCOC1=O   barrier 60.1 ± 0.6 kcal/mol   ΔE -21.5 ± 0.6 kcal/mol
  C=CO.OC1=CSC1   barrier 68.6 ± 0.6 kcal/mol   ΔE 38.8 ± 0.6 kcal/mol
  C=CC1SCC1=O.O   barrier 70.4 ± 0.6 kcal/mol   ΔE 13.8 ± 0.6 kcal/mol
  OCCC1=C(O)CS1   barrier 82.0 ± 0.6 kcal/mol   ΔE 10.4 ± 0.6 kcal/mol
  OCCC1SC=C1O   barrier 82.0 ± 0.6 kcal/mol   ΔE 15.8 ± 0.6 kcal/mol

# CN(C)C(O)=S.O[C@@]12CS[C@@H]1S2
  CN(C)[C@@](O)(S)O[C@@]12CS[C@@H]1S2   barrier 29.3 ± 0.9 kcal/mol   ΔE 9.4 ± 0.8 kcal/mol

# CC[C@@H](C)[C@@H](CCl)OC
  CC[C@@H](C)C[C@@H](Cl)OC   barrier 67.9 ± 0.6 kcal/mol   ΔE -4.8 ± 0.6 kcal/mol
  CCC(C)/C=C\Cl.CO   barrier 68.8 ± 0.6 kcal/mol   ΔE 16.3 ± 0.6 kcal/mol
  CCC(C)/C=C/Cl.CO   barrier 69.5 ± 0.6 kcal/mol   ΔE 16.8 ± 0.6 kcal/mol
  CC/C(C)=C/OC.CCl   barrier 103.8 ± 0.6 kcal/mol   ΔE 21.6 ± 0.6 kcal/mol

# SCOC1CCNO1
  C=S.OC1CCNO1   barrier 44.0 ± 0.6 kcal/mol   ΔE 19.1 ± 0.6 kcal/mol
  C=COCS.C=[NH+][O-]   barrier 50.4 ± 0.6 kcal/mol   ΔE 41.5 ± 0.6 kcal/mol
  C1=CONC1.OCS   barrier 68.4 ± 0.6 kcal/mol   ΔE 24.8 ± 0.6 kcal/mol
  N=CCC(O)OCS   barrier 71.3 ± 2.1 kcal/mol   ΔE -25.6 ± 0.6 kcal/mol
  ONC/C=C/OCS   barrier 83.9 ± 0.6 kcal/mol   ΔE 19.0 ± 0.6 kcal/mol

# C/N=C(/Cl)NN.N/C(O)=C\SP
  CN[C@@](Cl)(NN)[C@H](SP)C(N)=O   barrier 0.2 ± 0.8 kcal/mol   ΔE -37.9 ± 0.8 kcal/mol

# CCCBCO
  C=C.CBCO   barrier 42.3 ± 0.4 kcal/mol   ΔE 23.3 ± 0.4 kcal/mol
  CCB(C)CO   barrier 58.0 ± 0.4 kcal/mol   ΔE -11.2 ± 0.4 kcal/mol
  CCCBC=O.[H][H]   barrier 96.8 ± 0.5 kcal/mol   ΔE 30.9 ± 0.4 kcal/mol

# C/C(=C\Br)NO.PN1C=CCC1
  C/C(=N/O)[C@@H](Br)[C@H]1CCCN1P   barrier 21.1 ± 0.9 kcal/mol   ΔE -35.6 ± 0.8 kcal/mol
  C[C@@](CBr)(NO)[C@@H]1C=CCN1P   barrier 42.4 ± 0.8 kcal/mol   ΔE -23.0 ± 0.8 kcal/mol

# C=CC(F)CC(C)(C)OC
  C=CC(F)CC(=C)C.CO   barrier 65.6 ± 0.7 kcal/mol   ΔE 18.4 ± 0.7 kcal/mol
  C=CC(F)C=C(C)C.CO   barrier 65.8 ± 0.7 kcal/mol   ΔE 17.9 ± 0.7 kcal/mol
  C=C=CCC(C)(C)OC.F   barrier 71.1 ± 0.7 kcal/mol   ΔE 23.8 ± 0.7 kcal/mol
  C=CC(F)C=C(C)C.C=O.[H][H]   barrier 79.3 ± 0.7 kcal/mol   ΔE 47.1 ± 0.7 kcal/mol
  C.C=CC(F)/C=C(\C)OC   barrier 113.1 ± 0.7 kcal/mol   ΔE 18.8 ± 0.7 kcal/mol
  C=C.COC(C)(C)/C=C\F   barrier 121.9 ± 0.7 kcal/mol   ΔE 28.4 ± 0.7 kcal/mol